Lowest calculated barriers found (gas phase, electronic energies; products apart; ±1.8 kJ/mol)

**C[Si](N)(O)C=O**

| product | barrier (kJ/mol) | reaction energy (kJ/mol) | kind |
|---|---|---|---|
| C[Si]([NH3+])([O-])C=O | 180 | +106 | [1,3] hydrogen shift |
| C[Si@]1(N)O[C@@H]1O | 204 | +119 |  |
| C[Si@]1(O)N[C@@H]1O | 258 | +133 |  |
| CC=O.[NH2+]=[Si-]O | 261 | +141 | loss of acetaldehyde |